Calculated reaction path (gas phase, no zero-point energy; machine-learned potential, ±3 kJ/mol)

C=C=NOC(=O)C(O)CC → CCC(O)C(=O)OCC#N ([3,3] sigmatropic shift)

Reactant (Å):
C -3.32 -1.10 -1.31
C -2.80 -0.40 -0.33
N -2.46 0.28 0.64
O -1.01 0.50 0.68
C -0.29 -0.62 0.85
O -0.73 -1.74 0.88
C 1.19 -0.31 1.00
O 1.87 -1.51 1.26
C 1.79 0.36 -0.24
C 1.51 1.85 -0.35
H -3.62 -0.61 -2.22
H -3.43 -2.17 -1.20
H 1.29 0.37 1.86
H 1.20 -2.21 1.30
H 1.45 -0.17 -1.13
H 2.86 0.19 -0.16
H 2.03 2.27 -1.21
H 1.85 2.38 0.54
H 0.45 2.06 -0.47

Transition state (Å), 79 kJ/mol above it:
C -2.37 -1.29 -1.03
C -2.52 -0.07 -0.47
N -2.45 0.91 0.20
O -1.05 0.47 1.48
C -0.38 -0.57 1.08
O -0.91 -1.67 0.82
C 1.11 -0.38 0.89
O 1.73 -1.65 0.85
C 1.44 0.41 -0.37
C 1.05 1.88 -0.33
H -1.73 -1.42 -1.88
H -2.99 -2.10 -0.68
H 1.49 0.17 1.76
H 1.03 -2.29 0.72
H 0.98 -0.09 -1.23
H 2.52 0.31 -0.50
H 1.44 2.40 -1.20
H 1.47 2.36 0.56
H -0.02 2.02 -0.29

Product (Å), at -246 kJ/mol:
C -2.35 -1.15 -0.11
C -2.82 0.15 -0.61
N -3.18 1.17 -1.02
O -0.88 0.01 1.72
C -0.29 -0.56 0.84
O -0.92 -1.22 -0.17
C 1.21 -0.60 0.64
O 1.65 -1.91 0.35
C 1.63 0.41 -0.42
C 1.18 1.83 -0.12
H -2.72 -1.95 -0.74
H -2.69 -1.29 0.91
H 1.65 -0.34 1.60
H 1.26 -2.17 -0.49
H 1.23 0.08 -1.38
H 2.71 0.35 -0.49
H 1.56 2.52 -0.87
H 1.54 2.16 0.85
H 0.09 1.92 -0.12

Bond lengths, start to saddle to product (Å; atoms in order): N3–O4 1.46, 1.94, 3.75; C1–O6 3.45, 2.39, 1.42